Isomers, calculated energies in kcal/mol (gas phase, no zero-point energy; best shapes found; machine-learned potential, ±0.6 kcal/mol)

C=C/N=C1\SCC=C1O < C=C/N=C1/SCCC1=O < C=C=NC1=C(O)CCS1 < C#C/N=C1/SCCC1O < C=C=NC(=S)C1(O)CC1
0.0, 5.6, 20.4, 30.4, 41.9

CC(=N)c1ccncc1 < C=C(N)c1ccncc1 < CC(=N)C1=C=CN=CC1
0.0, 3.2, 74.3